Computed activation energies (gas phase, no zero-point energy; relative to the pair in contact; closed-shell steps only; machine-learned potential, ±2 kcal/mol)

C=CCCC(=O)OC.[Cl-]
* C=CCCCl.CO[C-]=O, activation energy 103.3 kcal/mol